Lowest calculated barriers found (gas phase, electronic energies; products apart; from a machine-learned potential, ±2 kJ/mol)

**C[C@H]1C[C@@H](C)B(N)[C@H]1C**

| product | barrier (kJ/mol) | reaction energy (kJ/mol) | kind |
|---|---|---|---|
| C=C[C@@H](C)C[C@@H](C)BN | 218 | 96 |  |
| CC[C@@H](C)C[C@@H](C)B=N | 316 | 97 |  |
| CCC[C@H](C)[C@H](C)B=N | 322 | 95 |  |

**C[C@]12C[C@H]1N=CN2**

| product | barrier (kJ/mol) | reaction energy (kJ/mol) | kind |
|---|---|---|---|
| CC1CC=NC=N1 | 224 | -35 |  |
| CC1=NCN=CC1 | 226 | -43 |  |
| [CH]/N=C\CC(C)=N | 233 | 159 |  |
| CC1(C)C=NC=N1 | 252 | -59 |  |
| CC1=NC=NC1C | 313 | -74 |  |

**CN(CN)C(C)(O)F**

| product | barrier (kJ/mol) | reaction energy (kJ/mol) | kind |
|---|---|---|---|
| CC(=O)N(C)CN.F | 90 | -7 | loss of hydrogen fluoride |
| CC(=O)F.CNCN | 159 | 39 |  |
| C=N.CNC(C)(O)F | 269 | 88 |  |
| C=NC(C)(O)F.CN | 366 | 90 | loss of methylamine |